Computed reactions, easiest found (gas phase, electronic energies; reactants and products apart; closed-shell steps only)

Reactant: C=NC(=O)N=O.S=C1NCCO1
Product: C=NC(=O)N(O)SC1=NCCO1
Barrier: 1.7 ± 0.8 kcal/mol
Reaction energy: -23.8 ± 0.8 kcal/mol

Reactant: C=NC(=O)N=O.S=C1NCCO1
Product: C=NC(O)(N=O)SC1=NCCO1
Barrier: 3.6 ± 0.8 kcal/mol
Reaction energy: -5.4 ± 0.9 kcal/mol

Reactant: C=NC(=O)N=O.S=C1NCCO1
Product: C=N/C(O)=N/OC1COC(=S)N1
Barrier: 34.8 ± 2.2 kcal/mol
Reaction energy: -39.5 ± 0.9 kcal/mol

Reactant: C=NC(=O)N=O.S=C1NCCO1
Product: C=NC(O)(N=O)N1CCOC1=S
Barrier: 35.5 ± 0.9 kcal/mol
Reaction energy: -18.7 ± 0.9 kcal/mol

Reactant: C=NC(=O)N=O.S=C1NCCO1
Product: O=N/C(O)=N/CC1COC(=S)N1
Barrier: 44.0 ± 0.9 kcal/mol
Reaction energy: -22.0 ± 0.9 kcal/mol

Reactant: C=C(N)/C(=C\C)[SiH](CS)NO
Product: CC=C=C(C)N.O/[NH+]=[Si-]/CS
Barrier: 54.6 ± 0.8 kcal/mol
Reaction energy: +52.3 ± 0.8 kcal/mol

Reactant: C=C(N)/C(=C\C)[SiH](CS)NO
Product: C=C(N)[C@H]1[C@H](C)N(O)[Si@@H]1CS
Barrier: 72.1 ± 2.1 kcal/mol
Reaction energy: +3.5 ± 0.8 kcal/mol

Reactant: C=C(N)/C(=C\C)[SiH](CS)NO
Product: C=C(N)C1([SiH](CS)NO)CC1
Barrier: 74.9 ± 2.1 kcal/mol
Reaction energy: +7.2 ± 0.8 kcal/mol

Reactant: C=C(N)/C(=C\C)[SiH](CS)NO
Product: CC[C@]1([Si@H](CS)NO)CC1=N
Barrier: 75.7 ± 2.2 kcal/mol
Reaction energy: +18.5 ± 0.8 kcal/mol